Easiest reactions found, calculated (gas phase, no zero-point energy; closed-shell steps only; ±0.7 kcal/mol)

Reactions of CSC(C)(O)OP(=O)([O-])O
1. COP(=O)(O)OC(C)(O)[S-]; Ea = 77.4 kcal/mol, reaction energy 15.1 kcal/mol
2. [CH2-][SH+]C(C)(O)OP(=O)([O-])O; Ea = 84.6 kcal/mol, reaction energy 52.5 kcal/mol